[1,2] hydrogen shift, calculated (gas phase, no zero-point energy; closed-shell steps only; machine-learned potential)

(reaction energy; kcal/mol)
CC1=C=C(F)C(N)C(F)=N1 → CC1=C=C(F)C(=[NH2+])C(F)[N-]1: +2 ± 2
N/C(=N\S)OCCCCl → [NH2+]=C(N[S-])OCCCCl: +6 ± 1
CO/C(C)=C(/CN=O)OC → CO/C(C)=C(/C=[NH+]\[O-])OC: -6 ± 1
Cc1[nH+]cc(O[B-](F)(F)F)o1 → CC1N=CC(O[B-](F)(F)F)=[O+]1: -5 ± 1
C#CC1=CCN1 → C#C[C-]1CC=[NH+]1: +28 ± 1
C#CC1=NC(C)NN1 → C#CC1=NC(C)[NH2+][N-]1: +19 ± 1
NNCC=S → N[NH2+]/C=C/[S-]: +28 ± 1
C=C(Cl)/C(F)=C/O → C=C(Cl)C(F)[C]O: +48 ± 1
CNC1C=NOCO1 → CNC1[C]NOCO1: +34 ± 1
C[SiH](C)C/N=C\CN → C[SiH](C)CN[C]CN: +31 ± 1